Calculated reactions, lowest barriers found (electronic energies, gas phase; reactants and products apart; closed-shell steps only; from a machine-learned potential)

Start: C=CO.O=C(CC1CO1)OO

| product | barrier (eV) | reaction energy (eV) |
|---|---|---|
| O=C(O)CC1CO1.OC1CO1 | 0.77 ± 0.02 | -2.14 ± 0.02 |
| C[C@H](O)OOC(=O)C[C@@H]1CO1 | 1.72 ± 0.02 | -1.07 ± 0.02 |
| C=CO[C@](O)(C[C@H]1CO1)OO | 1.84 ± 0.02 | -0.07 ± 0.02 |

---

Start: COc1ccc(CCC=O)cc1

| product | barrier (eV) | reaction energy (eV) |
|---|---|---|
| COC1=C[C@H]2C3=C[C@@H]1O[C@@H]2CC3 | 2.63 ± 0.02 | 2.05 ± 0.02 |
| C=C1C=CC(OC)=CC1.C=C=O | 3.90 ± 0.02 | 2.24 ± 0.02 |
| COC1=C[C@H]2C(=CC[C@@H]2O)C=C1 | 4.14 ± 0.09 | 0.88 ± 0.02 |
| C=O.O=CCCc1ccccc1 | 4.77 ± 0.02 | 0.56 ± 0.02 |

---

Start: C/C(=C1/CCNO1)C([SiH3])[SiH3]

| product | barrier (eV) | reaction energy (eV) |
|---|---|---|
| C=C/C(ON)=C(/C)C([SiH3])[SiH3] | 3.16 ± 0.03 | 0.70 ± 0.03 |
| C=NOC(=C)C(C)C([SiH3])[SiH3] | 3.39 ± 0.09 | 0.41 ± 0.03 |
| CC(=C=CCNO)C([SiH3])[SiH3] | 3.87 ± 0.03 | 1.05 ± 0.03 |

---

Start: CC(=O)OO.CNC

| product | barrier (eV) | reaction energy (eV) |
|---|---|---|
| CC(=O)O.C[NH+](C)[O-] | 0.47 ± 0.02 | -0.63 ± 0.02 |
| CN(C)C(C)(O)OO | 1.25 ± 0.02 | -0.12 ± 0.02 |
| CC(=O)N(C)C.OO | 1.31 ± 0.02 | -0.02 ± 0.02 |
| CNCC(C)=O.OO | 3.29 ± 0.02 | 0.54 ± 0.02 |

---

Start: C=C(C)N1C(=O)C1CC

| product | barrier (eV) | reaction energy (eV) |
|---|---|---|
| C=C(C)/N=C/CC.[C-]#[O+] | 1.20 ± 0.03 | -0.58 ± 0.03 |
| C/C=C/C(=O)N=C(C)C | 1.62 ± 0.03 | -1.27 ± 0.03 |
| C=C(C)/N=C(O)/C=C/C | 2.07 ± 0.03 | -0.92 ± 0.03 |
| C=C(C)/N=C(/C=O)CC | 2.61 ± 0.03 | -0.65 ± 0.03 |

---

Start: CC1=CC1CF

| product | barrier (eV) | reaction energy (eV) |
|---|---|---|
| C=C(C)/C=C/F | 2.11 ± 0.09 | -1.39 ± 0.02 |
| C=C/C(C)=C\F | 2.81 ± 0.02 | -1.40 ± 0.02 |
| C=C1C=C1C.F | 3.23 ± 0.02 | 0.62 ± 0.02 |

---

Start: NC(C=O)CC(F)F

| product | barrier (eV) | reaction energy (eV) |
|---|---|---|
| N.O=C/C=C/C(F)F | 2.72 ± 0.02 | 0.75 ± 0.02 |
| O[C@H]1N[C@@H]1CC(F)F | 2.74 ± 0.02 | 0.83 ± 0.02 |
| F.NC(C=O)/C=C\F | 3.08 ± 0.03 | 1.02 ± 0.02 |
| F.NC(C=O)/C=C/F | 3.12 ± 0.02 | 1.03 ± 0.02 |
| N[C@H]1C[C@H](F)O[C@@H]1F | 3.12 ± 0.03 | -0.25 ± 0.02 |
| N/C(=C/O)CC(F)F | 3.25 ± 0.02 | 0.33 ± 0.02 |
| NC(CCF)C(=O)F | 3.63 ± 0.03 | -0.41 ± 0.02 |
| C=O.N=CCC(F)F | 3.98 ± 0.02 | 1.19 ± 0.02 |

---

Start: C[C@H](C=O)[C@H]1CO1

| product | barrier (eV) | reaction energy (eV) |
|---|---|---|
| C/C=C\COC=O | 2.08 ± 0.01 | -0.98 ± 0.01 |
| C/C(C=O)=C/CO | 2.45 ± 0.01 | -0.57 ± 0.01 |
| CC(C=O)CC=O | 2.55 ± 0.09 | -1.02 ± 0.01 |
| CC(=O)C(C)C=O | 2.67 ± 0.09 | -1.23 ± 0.01 |
| C/C(=C/O)C1CO1 | 3.18 ± 0.01 | 0.12 ± 0.01 |

---

Start: CSCC(C=O)NC(C)=O

| product | barrier (eV) | reaction energy (eV) |
|---|---|---|
| CSC[C@H]1N=C(C)O[C@H]1O | 2.13 ± 0.03 | 0.22 ± 0.03 |
| CSCC(C=O)/N=C(/C)O | 2.47 ± 0.03 | 0.60 ± 0.03 |
| C=C1N[C@H](CSC)[C@H](O)O1 | 2.55 ± 0.03 | 0.86 ± 0.03 |
| C=C(C=O)NC(C)=O.CS | 2.59 ± 0.03 | 0.69 ± 0.03 |
| C=O.CS/C=C/NC(C)=O | 3.05 ± 0.03 | 1.30 ± 0.03 |
| C=C=O.CSCC(N)C=O | 3.29 ± 0.03 | 1.86 ± 0.03 |
| C.CSCC(C=O)N=C=O | 3.94 ± 0.03 | 0.78 ± 0.03 |
| CC(=O)/N=C/C=O.CSC | 4.32 ± 0.03 | 1.45 ± 0.03 |

---

Start: C=CCC([O-])=[Si]=[NH2+]

| product | barrier (eV) | reaction energy (eV) |
|---|---|---|
| C=CCC=O.[NH+]#[Si-] | 2.79 ± 0.02 | 0.63 ± 0.02 |

---

Start: O=CC(CBr)C1CCC1

| product | barrier (eV) | reaction energy (eV) |
|---|---|---|
| Br.C=C(C=O)C1CCC1 | 2.42 ± 0.03 | 0.65 ± 0.03 |
| BrCC=C1CCC1.C=O | 3.07 ± 0.03 | 1.27 ± 0.03 |
| O/C=C(/CBr)C1CCC1 | 3.11 ± 0.03 | 0.22 ± 0.03 |
| C=C.C=CC(C=O)CBr | 3.14 ± 0.09 | 0.99 ± 0.03 |
| CCC/C=C(\C=O)CBr | 3.34 ± 0.03 | -0.37 ± 0.03 |
| C=C(CC)C(C=O)CBr | 3.47 ± 0.09 | -0.24 ± 0.03 |

---

Start: C=C1O[C@H]2O[C@@]12C

| product | barrier (eV) | reaction energy (eV) |
|---|---|---|
| CC1(C=O)CC1=O | 1.10 ± 0.01 | -1.00 ± 0.01 |
| C=C=C(C)OC=O | 2.33 ± 0.01 | -1.12 ± 0.01 |
| C=C1OC1(C)C=O | 2.59 ± 0.01 | -0.69 ± 0.01 |